Calculated relative energies of isomers, kJ/mol (electronic energies, gas phase; best shapes found; machine-learned potential, ±3 kJ/mol)

CC(Br)(ON)C(=O)S < CC(Br)(ON)C(O)=S < C[C@@]1(Br)ON[C@@]1(O)S
0, 12, 66

O=C1CC(C(=O)O)CN1 < NCC1CC(=O)OC1=O < O=C1O[C@@]2(O)C[C@@H]1CN2 < NCC1=C(O)OC(=O)C1 < NCC(=C=O)CC(=O)O
0, 39, 88, 116, 150

OC1C=NCC=N1 < OC1CN=CC=N1 < OC1=NC2CN2C1 < C=NC/C=N\C=O < O[C@@H]1[C@H]2N=CCN12 < N=CC/N=C\C=O < O[C-]1C=NCC=[NH+]1
0, 3, 23, 50, 64, 67, 105

CC#CCC/C(=C\C)N=O < CC#CCC/C(=C/C)N=O < C=C=C1CCC1(CC)N=O
0, 7, 46

CCC1N=CSN=C1C < CC1=NSN2CCCC12 < C/C(=N/S)C1CCC=N1 < C=C(NS)C1CCC=N1
0, 5, 32, 62

C[C@@H]1NC[C@@H](OCO)N1 < C/C=N/C(CN)OCO < C/C=N\C(CN)OCO
0, 23, 43